Computed reactions and their energies (gas phase, electronic energies; reactants and products apart; closed-shell steps only)

C=[O+][O-].O=C=O
  O=C1OCOO1   ΔE = -132 ± 1 kJ/mol
  C=O.O=C1OO1   ΔE = 20 ± 1 kJ/mol

Cc1ccoc1C
  C=C=C(C)/C=C\O   ΔE = 157 ± 1 kJ/mol
  C=C1OCC=C1C   ΔE = 57 ± 1 kJ/mol
  C=C=C(C)C(C)=O   ΔE = 102 ± 1 kJ/mol
  C=C=C(C)CC=O   ΔE = 146 ± 1 kJ/mol

C=C(CO)CC(SC)C(C)C
  CS[C@@H](C[C@@]1(C)CO1)C(C)C   ΔE = 28 ± 3 kJ/mol
  C.C=C(CO)C/C=C/C.C=S   ΔE = 189 ± 3 kJ/mol
  C=C(CO)CCSC.C=CC   ΔE = 102 ± 3 kJ/mol
  C#CCC(SC)C(C)C.CO   ΔE = 161 ± 3 kJ/mol
  C#CCO.CSC(C)C(C)C   ΔE = 159 ± 3 kJ/mol

B[C@@]12C[C@]1(CC#N)CS2
  N=C1B[C@]23C[C@@]2(CS3)C1   ΔE = 12 ± 3 kJ/mol
  BC1C/C(=C\C#N)CS1   ΔE = -73 ± 3 kJ/mol
  B1N[C]C[C@@]23CS[C@@]12C3   ΔE = 49 ± 3 kJ/mol
  N#CCC1CC2=[BH-][S+]2C1   ΔE = -32 ± 3 kJ/mol

CNC(C)C1=C(N)SC1(C)C
  CNC(C)C(C(N)=S)=C(C)C   ΔE = -54 ± 3 kJ/mol
  CNC(C)C(=C=[NH2+])C(C)(C)[S-]   ΔE = 225 ± 3 kJ/mol
  C.CN/C=C1/C(=N)SC1(C)C   ΔE = 26 ± 3 kJ/mol
  CNC(C)C(=C=N)C(C)(C)S   ΔE = 54 ± 3 kJ/mol
  C=C(C)[C@@H](C(N)=S)[C@@H](C)NC   ΔE = -40 ± 3 kJ/mol

CC(=O)/C=C(\[O-])CC(C)=O
  C=C([O-])CC(=O)CC(C)=O   ΔE = 72 ± 2 kJ/mol
  C=C([O-])C(C(C)=O)C(C)=O   ΔE = 67 ± 2 kJ/mol
  CC(=O)CC([O-])=C=C(C)O   ΔE = 173 ± 2 kJ/mol
  CC(=O)C/C([O-])=C(/C)C=O   ΔE = 8 ± 2 kJ/mol

C[C@@H]1C[C@](C)(N)SN1
  CC(=N)CC(C)NS   ΔE = 45 ± 2 kJ/mol

CC(C)(O)/C=C\N
  CC(C)=CC=N.O   ΔE = 46 ± 2 kJ/mol
  CC(C)(O)CC=N   ΔE = -11 ± 2 kJ/mol
  C=C(C)/C=C\N.O   ΔE = 61 ± 2 kJ/mol
  C.CC(=O)/C=C\N   ΔE = -7 ± 2 kJ/mol
  CC(C)=C=CN.O   ΔE = 123 ± 2 kJ/mol
  C.C/C(O)=C/C=N   ΔE = 17 ± 2 kJ/mol

C/C(=N/O)C(N)CF
  C/C(=C\CF)N=O.N   ΔE = 126 ± 2 kJ/mol
  C/C(=C/CF)N=O.N   ΔE = 126 ± 2 kJ/mol
  C=C(N)/C(C)=N\O.F   ΔE = 30 ± 2 kJ/mol
  C=C(NO)C(N)CF   ΔE = 60 ± 2 kJ/mol
  C/C(=C/N)N=O.CF   ΔE = 120 ± 2 kJ/mol
  CC(/C=C/F)=N/O.N   ΔE = 54 ± 2 kJ/mol
  C[C@@]1(NO)N[C@@H]1CF   ΔE = 97 ± 2 kJ/mol
  C[C@@H](N=O)[C@H](N)CF   ΔE = 72 ± 2 kJ/mol

C=C1OCN/C1=N/OC
  C=C1OCN=C1NOC   ΔE = -2 ± 3 kJ/mol
  C=N/C(=N/OC)C(=C)O   ΔE = 33 ± 3 kJ/mol

CC1(Br)C=NOCO1
  Br.C=C1C=NOCO1   ΔE = 81 ± 2 kJ/mol
  Br.C=O.CC(=O)C#N   ΔE = -13 ± 3 kJ/mol
  C/C(Br)=C/N=O.C=O   ΔE = 178 ± 2 kJ/mol
  C/C(=C/N=O)OCBr   ΔE = 110 ± 2 kJ/mol
  BrCC1C=NOCO1   ΔE = 27 ± 2 kJ/mol

C/C=C(\C)OC(C)(F)CC
  C=C(CC)O/C(C)=C/C.F   ΔE = 83 ± 3 kJ/mol
  C=C(F)CC.CCC(C)=O   ΔE = 44 ± 3 kJ/mol
  C/C=C(\C)O/C(C)=C/C.F   ΔE = 84 ± 3 kJ/mol
  C/C=C(/C)F.CCC(C)=O   ΔE = 35 ± 3 kJ/mol
  C/C=C(\C)O.C=C(F)CC   ΔE = 92 ± 3 kJ/mol
  C/C=C(\C)F.C/C=C(\C)O   ΔE = 89 ± 3 kJ/mol
  C=C=CC.CCC(C)(O)F   ΔE = 117 ± 3 kJ/mol